Isomers by computed energy, kcal/mol (gas phase, electronic energies; best shapes found; machine-learned potential, ±0.6 kcal/mol)

C=CC(=O)CC(=C)C(=O)F < O=C(F)C1=CC=CCOC1 < C=CC1C=C(C(=O)F)CO1
0.0, 3.5, 7.6

CC(=N)C1=C(C)CC=C1 < C#C/C(C(=C)C)=C(/C)N < C=C=C(C(=C)C)C(C)=N < C=C=C(C(=C)C)C(=C)N
0.0, 31.8, 32.6, 36.3

C=CC(=O)CC(C)=N < C=CC(=C)OC(C)=N < C=C=C(O)CC(C)=N < C=C=C1CC(C)(N)O1
0.0, 9.4, 23.6, 32.3

O=C1CCCC=C1S < OC1=C(S)C=CCC1 < OC1=C(S)CCC=C1 < OC1=CCCC=C1S < O[C@]12C=CC[C@H]1[C@@H]2S < O[C@H]1[C@@H]2CC=C[C@]12S < O=C=CCC/C=C/S < OC12CCCC=C1S2
0.0, 9.1, 10.4, 13.7, 30.0, 30.5, 32.5, 34.0

CC1=CC=CCBC1 < CC1=CBCCC=C1 < C[C@H]1[C@@H]2BCC=C[C@H]12 < CC1=CCCCB=C1 < CC1=C[C@H]2CCB[C@H]12
0.0, 1.4, 6.8, 23.2, 44.0

C=C/N=C1\C=C(CC)CS1 < CCC1=CC(=S)N=CCC1 < CC[C@]12CC=NC(=S)[C@H]1C2 < C=C(CC)C1N=CCC1=S < C=C/N=C1\SC1C(=C)CC < C=C(CC)C(=C=S)/N=C\C < C=CN1C(=S)C1C(=C)CC
0.0, 2.4, 5.9, 8.8, 27.6, 28.1, 42.7

CC1=C(Cl)SC(C)(C)C=C1 < CC1(C)C=C[C@]2(C)S[C@]12Cl < CC(C)=C/C=C(/C)C(=S)Cl < C=C(C)/C=C\C(C)C(=S)Cl < CC(=C=S)/C=C\C(C)(C)Cl < CC1(C)C=CC1(C)C(=S)Cl
0.0, 3.7, 16.5, 21.8, 25.5, 27.8

CC1=C(O)CN(CN)C1=O < CC(=C=O)C(=O)N(C)CN < C=C(C=O)C(=O)N(C)CN < C/C(C=O)=C(\[O-])N(C)C=[NH2+] < CN(CN)/C(O)=C1/CC1=O
0.0, 18.0, 20.4, 25.6, 58.7

CC1=CC(=O)N(C)C1 < CC12CC(=O)CN1C2 < C=NC/C(C)=C/C=O < C=NC/C(C)=C\C=O < C=C(C=C=O)CNC < CN1CC1(C)C=C=O < CN1C[C@]12C[C@@H]2C=O
0.0, 28.1, 37.6, 38.1, 40.1, 52.0, 67.2

CCCNC1=NC=CNC1 < CCC/N=C1/CNCC=N1 < CCCNC1CN=CC=N1 < CCCNC1=CNCC=N1 < CCCN=C=N/C=C\NC
0.0, 8.6, 12.2, 12.7, 20.8